Calculated reaction energies (gas phase, no zero-point energy; reactants and products apart; closed-shell steps only; machine-learned potential, ±0.8 kcal/mol)

product, reaction energy (kcal/mol)

From C=COC1(O)C(=C)CNC1=C
C=C1NCC(CCC=O)=C1O	-22.5  ([3,3] sigmatropic shift)
C=C1CNC(CCC=O)=C1O	-18.7  ([3,3] sigmatropic shift)
C=C1CNC(C)=C1O.C=C=O	2.3  (loss of ketene)
C=C1NC=C2C[C@@H](C)O[C@@]12O	-18.3
C=COC1(O)C(=C)CN=C1C	-8.6  ([1,3] hydrogen shift)

From CCC(=C=O)C1([SiH3])CC1
C/C=C(\[SiH3])C(=C=O)CC	-8.3
C=C.OC#CC1([SiH3])CC1	55.9  (loss of ethylene)
CCC#CO.[SiH3]C1=CC1	75.6

From CC1CC2=C1[O+]=C[BH-](Cl)P2
C=C1PC(BCl)O/C1=C\C	-25.7
CC1C=C2P[BH-](Cl)C[O+]=C21	-2.2  ([1,5] hydrogen shift)

From C=CCCl.Oc1ccccc1
C[C@@H](CCl)[C@H]1C=CC=CC1=O	-7.0  (addition)
C[C@@H](CCl)[C@@H]1C=CC=CC1=O	-7.7  (addition)
O=C1C=CC=CC1CCCCl	-7.5  (addition)
O[C@]12C=C[C@H](C=C1)[C@@H](CCl)C2	1.5  ([4+2] cycloaddition)
OC1=C[C@@H]2C=C[C@H]1[C@H](CCl)C2	-0.4  ([4+2] cycloaddition)
O[C@]12C=C[C@H](C=C1)C[C@@H]2CCl	2.0  ([4+2] cycloaddition)
OC1=C[C@@H]2C=C[C@H]1C[C@@H]2CCl	-1.0  ([4+2] cycloaddition)
CC(CCl)Oc1ccccc1	-18.5  (addition)
ClCCCOc1ccccc1	-17.1  (addition)
OC1=CC(C/C=C\Cl)CC=C1	8.5  (addition)
OC1=CCC(C/C=C\Cl)C=C1	9.4  (addition)

From CC(=O)N/C=C/CCl.O=CO
CC(=O)NC(CCCl)OC=O	-15.2  (addition)
CC(=O)/N=C/C(CCl)C(O)O	6.1  (addition)
CC(=O)NCC(CCl)OC=O	-13.8  (addition)
C=C(N/C=C/CCl)OC(O)O	26.2  (addition)
CC(=O)N(/C=C/CCl)C(O)O	2.5  (addition)
CC(=O)NC(/C=C\Cl)OCO	9.1  (addition)
CC(=O)/N=C/C(CCl)OCO	19.7  (addition)

From C[C@@]12CN=N[C@@H]1[C@H]2Br
C[C@H]1C=NN=C[C@H]1Br	-11.1
C[C@@H]1C=NN=C[C@H]1Br	-11.0